Calculated reaction energies (gas phase, electronic energies; relative to the pair in contact; products in contact; ±3 kJ/mol)

{"reactant": "O=[N+]([O-])OCOC(F)(F)F.[NH4+]", "reactions_kj_mol": [{"product": "N.O=[N+]=O.OCOC(F)(F)F", "reaction_energy": 85, "type": "loss of ammonia"}]}
{"reactant": "CSCO[N+](=O)[O-].[N-]=[N+]=[N-]", "reactions_kj_mol": [{"product": "CSC=O.O=N[O-].[N-]=[N+]=N", "reaction_energy": -152}, {"product": "CSC[O-].[N-]=[N+]=N[N+](=O)[O-]", "reaction_energy": 83, "type": "substitution at nitrogen"}, {"product": "C=O.CSN=[N+]=[N-].O=N[O-]", "reaction_energy": -16, "type": "loss of formaldehyde"}]}
{"reactant": "C[C+](C)C.O=[N+]([O-])OCBr", "reactions_kj_mol": [{"product": "CC(C)CO[N+](=O)OCBr", "reaction_energy": 11, "type": "addition"}, {"product": "C[O+]=C(C)C.O=NOCBr", "reaction_energy": -173}]}
{"reactant": "CSCO[N+](=O)[O-].[CH2-]C#N", "reactions_kj_mol": [{"product": "CSCO.N#CC=[N+]([O-])[O-]", "reaction_energy": -244}, {"product": "C=[S+]CON([O-])[O-].CC#N", "reaction_energy": 41, "type": "hydrogen transfer between molecules"}, {"product": "C=C(N=[N+]([O-])[O-])OCSC", "reaction_energy": -136}]}